Calculated reactions (gas phase, electronic energies; relative to separate molecules; closed-shell steps only; ±0.6 kcal/mol)

# CS/C=C(\Cl)CON
* C=C(Cl)CSC.N=O, barrier 49.4 kcal/mol
* CS/C=C(\Cl)C=O.N, barrier 69.6 kcal/mol
* CSC=C=CON.Cl, barrier 74.6 kcal/mol

# COCC(=O)O.O=C(F)C1=NN(S)S1
* COCC(=O)OC(O)(F)C1=NN(S)S1, barrier 15.7 kcal/mol
* CO/C=C(/O)OC(O)(F)C1=NN(S)S1, barrier 49.3 kcal/mol